[1,3] hydrogen shift, calculated barrier and reaction energy (gas phase, no zero-point energy; closed-shell steps only)

(barrier, reaction energy; kJ/mol)
- C=C=C(C/N=C\C)C(C)C → C=C/C(=C/N=C\C)C(C)C: 257 ± 3, -70 ± 3
- CS(=O)(=O)C/C=[NH+]\[B-](F)(F)F → C=S(=O)(O)C/C=[NH+]\[B-](F)(F)F: 277 ± 3, +198 ± 3
- CC(=O)OC1C=CO1 → C=C(O)OC1C=CO1: 314 ± 1, +104 ± 1
- COC(=O)CC(C)P(C)(C)=O → CO/C(O)=C/C(C)P(C)(C)=O: 332 ± 3, +99 ± 3
- C=CCOCC(=O)C(=C)S → C=CCOCC(=O)C(C)=S: 252 ± 3, -4 ± 3
- CCC(C=O)/C(C)=C1/CC=N1 → CCC(=C/O)/C(C)=C1/CC=N1: 306 ± 3, +17 ± 3
- CC(C)P(C)(C)=O → C=P(C)(O)C(C)C: 238 ± 2, +153 ± 2
- CC(C)P(=O)(O)O → CC(C)P(=O)([O-])[OH2+]: 185 ± 2, +132 ± 2
- C=C(C)[C@@](N)(S)[C@](C)(F)Cl → C=C(C)[C@@]([NH3+])([S-])[C@](C)(F)Cl: 126 ± 3, +66 ± 3
- C=C(NO)[SiH2]C → C[SiH2]/C(C)=N\O: 226 ± 2, -59 ± 2
- C1CC2CN=C2N1 → C1CC2CNC2=N1: 287 ± 2, -17 ± 2
- CCCC(C)C(=O)OC → CCC/C(C)=C(\O)OC: 322 ± 2, +117 ± 2
- CC(=S)[C@@H](CO)[C@H](C)F → C=C(S)[C@@H](CO)[C@H](C)F: 265 ± 3, +26 ± 3
- CC(S)CNC(=N)N → CC(S)C/N=C(\[NH-])[NH3+]: 227 ± 2, +156 ± 2
- C=N[SiH]1NCCCC1=O → C=N[SiH]1NCCC=C1O: 274 ± 3, +16 ± 3
- C=C(O)C(=O)NC → CNC(=O)C(C)=O: 284 ± 2, -36 ± 2
- C#CCC(C)OS(=O)(=O)O → C#CCC(C)[OH+]S(=O)(=O)[O-]: 155 ± 3, +58 ± 3
- CC[C@@H](P)[C@@H](C)/C(F)=C(/N)O → CC[C@@H](P)[C@@H](C)[C@H](F)C(N)=O: 195 ± 3, -114 ± 3
- CCC/C(O)=C(\F)C(C)C → CCCC(=O)C(F)C(C)C: 248 ± 3, -50 ± 3
- CS(=O)(=O)c1cnco1 → C=S(=O)(O)c1cnco1: 267 ± 3, +195 ± 3
- CCC(=O)CC1CN1 → C/C=C(/O)CC1CN1: 296 ± 2, +51 ± 2
- CC/N=N/C(C)COC[SiH3] → CCN/N=C(/C)COC[SiH3]: 289 ± 3, -9 ± 3
- COP(=O)(OC)C(C)CNC(C)=O → C=C(O)NCC(C)P(=O)(OC)OC: 282 ± 4, +107 ± 4
- CC(C)OP(=O)(O)O → CC(C)[OH+]P(=O)([O-])O: 175 ± 2, +119 ± 2
- C=C(O)CONCC → CCNOCC(C)=O: 248 ± 2, -41 ± 2